Easiest reactions found, calculated (gas phase, no zero-point energy; products apart; closed-shell steps only; from a machine-learned potential)

Reactions of N=CC1(CN)CC1
  C=N.NC=C1CC1   barrier 227 ± 2 kJ/mol, energy change 165 ± 2 kJ/mol
  NCC1=CNCC1   barrier 244 ± 9 kJ/mol, energy change -45 ± 2 kJ/mol  ([1,3] shift of a group)
  NC[C@@]12C[C@H]1[C@H]2N   barrier 271 ± 2 kJ/mol, energy change 113 ± 2 kJ/mol
  CCC(=C=N)CN   barrier 271 ± 9 kJ/mol, energy change 13 ± 2 kJ/mol
  C/C=C(\C=N)CN   barrier 282 ± 9 kJ/mol, energy change -24 ± 2 kJ/mol
  NC1NCC12CC2   barrier 285 ± 2 kJ/mol, energy change 56 ± 2 kJ/mol
  CC/C(C=N)=C\N   barrier 299 ± 9 kJ/mol, energy change -63 ± 2 kJ/mol
  C=N.N=CC1CC1   barrier 440 ± 2 kJ/mol, energy change 107 ± 2 kJ/mol


Reactions of CNC#CC(=O)C1(N)NN1C
  C=NN/C(N)=C(\O)C#CNC   barrier 151 ± 3 kJ/mol, energy change -41 ± 3 kJ/mol
  C/N=C(/N)NC(=O)C#CNC   barrier 178 ± 9 kJ/mol, energy change -222 ± 3 kJ/mol
  CN=C=C=C(O)C1(N)NN1C   barrier 208 ± 3 kJ/mol, energy change 0 ± 3 kJ/mol  ([1,5] hydrogen shift)
  CNC#CC(=O)C1=NN1C.N   barrier 236 ± 3 kJ/mol, energy change 121 ± 3 kJ/mol  (loss of ammonia)
  CN1NC1=N.CNC=C=C=O   barrier 239 ± 3 kJ/mol, energy change 44 ± 3 kJ/mol


Reactions of CON(CCl)C(C)C
  CC(C)/N=C\Cl.CO   barrier 265 ± 2 kJ/mol, energy change -81 ± 2 kJ/mol  (loss of methanol)
  CC(C)=NCCl.CO   barrier 312 ± 2 kJ/mol, energy change -71 ± 2 kJ/mol  (loss of methanol)